Calculated relative energies of isomers, kcal/mol (gas phase, no zero-point energy; best shapes found; ±0.5 kcal/mol)

CC1=PC(C)(C)C1  0.0
CC1=CC(C)(C)P1  2.8
C[C@@H]1[C@H]2P1C2(C)C  4.2
CC(=P)C=C(C)C  4.5

CC(O)=C=CBr  0.0
CC(Br)=C=CO  1.4
C#CC(C)(O)Br  2.5
C#CC(O)CBr  5.5
C=C1OC1(C)Br  6.5

O=C1CCC(Cl)=NC1=O  0.0
O=C=NC1(Cl)CCC1=O  4.3
O=C=N[C@@]1(Cl)C[C@@H]1C=O  15.0
O=C1N=C2CCC2(Cl)O1  16.7
O=C=NC1(Cl)CC=C1O  17.3
O=C1NC2(Cl)CC=C2O1  20.9

C=C1CC(/C=C/CCO)O1  0.0
C#CCC(O)/C=C/CCO  8.5
C#CC[C@@H](O)C[C@H]1CCO1  14.6
OCCC[C@@H]1C=C=C[C@@H]1O  41.4

C[Si](C)(C)C(O)/C=C\CN  0.0
C[Si](C)(C)[C@@H]1O[C@H]1CCN  9.9
C[Si](C)(C)C(O)/C=[C-]\C[NH3+]  74.3

C=CC(F)N=C=S  0.0
F/C=C\CN=C=S  1.6
F/C=C/CN=C=S  2.1
C=CC(F)SC#N  6.5